Computed reactions, easiest found (gas phase, no zero-point energy; reactants and products apart; from a machine-learned potential, ±0.6 kcal/mol)

Reactant: CC(=C=N)/C(C)=C/Br
Product: CC1=C(C)C(Br)C1=N
Barrier: 31 kcal/mol
Reaction energy: -8 kcal/mol

Reactant: CC(=C=N)/C(C)=C/Br
Product: C/C(C#N)=C(\C)CBr
Barrier: 39 kcal/mol
Reaction energy: -26 kcal/mol

Reactant: CC(=C=N)/C(C)=C/Br
Product: CC1=[C-][NH2+]C(Br)=C1C
Barrier: 70 kcal/mol
Reaction energy: 38 kcal/mol

Reactant: CC(=C=N)/C(C)=C/Br
Product: C.CC(=C=CBr)C#N
Barrier: 96 kcal/mol
Reaction energy: 14 kcal/mol


Reactant: C=C/C=C/OC.ClC/C=C\Br
Product: CO[C@H]1C=CC[C@@H](Br)[C@H]1CCl
Barrier: 23 kcal/mol
Reaction energy: -41 kcal/mol